Easiest computed reactions found for O/C=C\B(O)O, by partner (electronic energies, gas phase; reactants and products apart; closed-shell steps only; ±3 kJ/mol)

formonitrile oxide: O=CC1C=NO[B-]1(O)[OH2+], barrier 74 kJ/mol, ΔE -108 kJ/mol
boron trifluoride: OB(O)[C@@H](B(F)F)[C@H](O)F, barrier 103 kJ/mol, ΔE 71 kJ/mol
1-methoxybutadiene: CO/C=C/[C@@H](C)[C@H](C=O)B(O)O, barrier 114 kJ/mol, ΔE -90 kJ/mol
hydrogen chloride: O=CC[B-](O)([OH2+])Cl, barrier 94 kJ/mol, ΔE -7 kJ/mol
trimethylamine: CNC.COB(O)/C=C\O, barrier 299 kJ/mol, ΔE 41 kJ/mol
pyrrole: O=C[C@@H](B(O)O)[C@@H]1CC=CN1, barrier 132 kJ/mol, ΔE -10 kJ/mol